Calculated reactions (gas phase, no zero-point energy; relative to separate molecules; closed-shell steps only; from a machine-learned potential)

CC1(C)CCC[Si]1(C)Cl
- C[Si]1=CCCC1(C)C.Cl: barrier 80.1 ± 0.7 kcal/mol
- C=CC(C)(C)[Si](C)(C)Cl: barrier 87.6 ± 2.1 kcal/mol
- C=[Si](Cl)C(C)(C)CCC: barrier 90.4 ± 0.6 kcal/mol
- C=[Si](Cl)CCCC(C)C: barrier 90.8 ± 0.6 kcal/mol
- C.CC1(C)CCC=[Si]1Cl: barrier 96.5 ± 0.6 kcal/mol
- CC(C)CC/C=[Si](/C)Cl: barrier 98.4 ± 0.7 kcal/mol

N#CF.O=CC12CC1=N2
- [O-]/C=C1/CC([N+]#CF)=N1: barrier 30.6 ± 0.6 kcal/mol

CC(S)C(=O)NS
- C[C@@H]1S[C@@]1(O)NS: barrier 30.5 ± 0.5 kcal/mol
- CC(S)/C(O)=N\S: barrier 46.4 ± 0.5 kcal/mol
- C/C(S)=C(\O)NS: barrier 66.9 ± 0.5 kcal/mol
- CCS.O=C=[NH+][S-]: barrier 80.3 ± 0.5 kcal/mol
- CC=S.O=CNS: barrier 82.8 ± 0.5 kcal/mol
- CCS.O=C=NS: barrier 83.1 ± 0.5 kcal/mol

CC(C#N)CS.N=C=CN=O
- C[C@@H](CS)C(=N)[C@H](C#N)N=O: barrier 12.0 ± 0.8 kcal/mol
- C[C@@H](/C=N/[C@H](C#N)N=O)CS: barrier 38.4 ± 0.8 kcal/mol
- C[C@@H](/C=N/[C@@H](C#N)N=O)CS: barrier 39.2 ± 0.8 kcal/mol
- CC(C#N)CSC(=N)CN=O: barrier 45.1 ± 0.8 kcal/mol
- CC(=C=NC(=N)CN=O)CS: barrier 49.5 ± 0.8 kcal/mol

NC1=C[C@@]2(CC[C@H](O)S2)C1
- C=C(N)/C=C1\CCC(O)S1: barrier 31.4 ± 0.7 kcal/mol
- NC1=CC(S)(CCC=O)C1: barrier 47.1 ± 0.7 kcal/mol
- NC1=C/C(=C\CC(O)S)C1: barrier 53.9 ± 0.7 kcal/mol
- N=C1C=C(CCC(O)S)C1: barrier 55.4 ± 0.7 kcal/mol
- NC1=CC(CCC(O)S)=C1: barrier 59.5 ± 0.7 kcal/mol
- NC1=CC(S)(C/C=C/O)C1: barrier 72.3 ± 0.7 kcal/mol
- CCC(O)SC1=CC(N)=C1: barrier 91.6 ± 2.2 kcal/mol
- C[C@@]1(C=C=N)CC[C@H](O)S1: barrier 95.8 ± 0.7 kcal/mol

CCO/C(F)=N/CSCO
- C=O.CCO/C(F)=[NH+]/C[S-]: barrier 42.3 ± 0.7 kcal/mol
- C=NC(F)OCC.OC=S: barrier 49.9 ± 0.7 kcal/mol
- C=O.CCO/C(F)=N/CS: barrier 55.5 ± 0.7 kcal/mol